Calculated reaction energies (electronic energies, gas phase; relative to separate molecules; products apart, ions in contact; closed-shell steps only; from a machine-learned potential, ±0.8 kcal/mol)

{"reactant": "C[Si](C)(C)COO.O=COO", "reactions_kcal_mol": [{"product": "C[Si](C)(C)COOC=O.OO", "reaction_energy": 1}, {"product": "C[Si](C)(COO)CC(O)OO", "reaction_energy": -5, "type": "addition"}]}

---

{"reactant": "O=[N+]([O-])COO.Oc1ccccc1", "reactions_kcal_mol": [{"product": "OOCN1O[C@H]2C=CC=C[C@@]2(O)O1", "reaction_energy": 22, "type": "[3+2] cycloaddition"}, {"product": "O=[N+](O)COO.[O-]c1ccccc1", "reaction_energy": 39, "type": "hydrogen transfer between molecules"}]}